Isomers by computed energy, kcal/mol (gas phase, electronic energies; best shapes found; ±0.6 kcal/mol)

CCC(=O)ONSC < C/C=C(\O)ONSC < C/C=C(/O)ONSC
0.0, 25.5, 27.5

CC[C@H]1NCC[C@H]1C < CC/C=N\CCCC < C=CC(CC)NCC < C[CH-][C@H]1[NH2+]CC[C@H]1C
0.0, 11.6, 16.3, 72.3

C/N=C1\CCC=C(Cl)C1=O < CN1OC2=C(Cl)C=CCC21 < CN1OC2=C1CCC=C2Cl < C=C/C(Cl)=C1/ON(C)C1=C
0.0, 55.9, 64.6, 66.8

CO[C@H]1CC(C)(C)CC[C@@H]1C < CO[C@@H]1[C@@H](C)CC[C@H]1C(C)C < C=C[C@H](C)[C@H](CC(C)C)OC
0.0, 6.6, 24.3

OC1(Br)NN=C/C1=N/Cl < N/N=C/C(=N/Cl)C(=O)Br < OC1(Br)N=NC/C1=N/Cl < N=NC/C(=N/Cl)C(=O)Br < N=N/C=C(/NCl)C(=O)Br < C=NNOC(Br)=C=NCl
0.0, 5.5, 9.9, 15.8, 18.7, 82.9

SC1CCCO[SiH2]1 < O[C@H]1CC[C@@H]([SiH3])S1 < [SiH3]O[C@H]1CC[C@H]1S < CCC([SiH3])SC=O < O=CCCC([SiH3])S < O/C=C/CC([SiH3])S
0.0, 28.3, 29.2, 34.0, 39.9, 48.0